Isomers, calculated energies in kJ/mol (electronic energies, gas phase; best shapes found; ±3 kJ/mol)

| isomer | energy |
|---|---|
| CC1=N[C@H](C)C[C@@H](Cl)[C@H]1C | 0 |
| C/C=C\CC(C)/N=C(/C)Cl | 72 |
| C=C[C@@H](C)[C@@](C)(Cl)/N=C/C | 83 |
| C=C/C(C)=C(/C)NC(C)Cl | 84 |

---

| isomer | energy |
|---|---|
| CC[C@H](N)[C@@H](N)OC=O | 0 |
| CCC(=N)C(N)OCO | 70 |
| CC[C@@H]1NOCO[C@@H]1N | 186 |
| CCC(C=N)NOCO | 233 |

---

| isomer | energy |
|---|---|
| C/C(=C(/Cl)C=O)C(C)F | 0 |
| CC(F)/C(=C\Cl)CC=O | 13 |
| C=C(/C(Cl)=C/O)C(C)F | 21 |
| C[C@@H](F)[C@]1(O)CC=C1Cl | 58 |
| C[C@@H](F)C1=C(Cl)[C@H](O)C1 | 64 |

---

| isomer | energy |
|---|---|
| CC(=N)/C=C(/Cl)C#N | 0 |
| C=C1N[C@@H]1[C@@H](Cl)C#N | 125 |
| N#C[C@H](Cl)[C@@H]1[C@H]2CN12 | 157 |
| C=[C-]/[NH+]=C/C(Cl)C#N | 247 |